Computed reactions, easiest found (gas phase, no zero-point energy; relative to separate molecules; products apart, ions in contact; closed-shell steps only; machine-learned potential)

CC(=N/C=N)/N=C/[SiH3]

| product | barrier (kcal/mol) | reaction energy (kcal/mol) |
|---|---|---|
| CC1=NC([SiH3])NC=N1 | 22 ± 1 | -19 ± 1 |
| CC1=NC([SiH3])N1C=N | 44 ± 1 | 3 ± 1 |

[OH2+]/N=C\CCl

| product | barrier (kcal/mol) | reaction energy (kcal/mol) |
|---|---|---|
| O.[NH+]#CCCl | 18 ± 1 | -43 ± 1 |
| O/[NH+]=C\CCl | 38 ± 1 | -21 ± 1 |
| [OH+]=NCCCl | 41 ± 1 | 22 ± 1 |

COC1(C)COC1

| product | barrier (kcal/mol) | reaction energy (kcal/mol) |
|---|---|---|
| C=C(C)OC.C=O | 67 ± 2 | 4 ± 1 |
| C=C1COC1.CO | 73 ± 1 | 22 ± 1 |
| COCC1(C)CO1 | 77 ± 1 | 0 ± 1 |
| CC1=COC1.CO | 79 ± 1 | 21 ± 1 |
| C=C(COC)OC | 95 ± 2 | -2 ± 1 |

CNN1[C@H]2B[C@H]21.CSC1(S)CO1

| product | barrier (kcal/mol) | reaction energy (kcal/mol) |
|---|---|---|
| CNN1C=[BH-]C1OC/C(S)=[S+]/C | 22 ± 1 | -13 ± 2 |

C=CC([Se]C)C(C)(C)C

| product | barrier (kcal/mol) | reaction energy (kcal/mol) |
|---|---|---|
| C/C=C/[Se]C.C=C(C)C | 61 ± 1 | 23 ± 1 |
| C[Se][C@H]1[C@H](C)CC1(C)C | 97 ± 1 | 0 ± 1 |

CS(=O)(=O)C/C=N/[OH2+]

| product | barrier (kcal/mol) | reaction energy (kcal/mol) |
|---|---|---|
| CS(=O)(=O)C/C=[NH+]/O | 8 ± 1 | -29 ± 1 |
| CS1(=O)=[O+]N=CC1.O | 8 ± 1 | -13 ± 1 |
| CS(=O)(=[OH+])C/C=N/O | 8 ± 1 | -23 ± 1 |

CCC(CN)(NO)C(O)(O)Cl

| product | barrier (kcal/mol) | reaction energy (kcal/mol) |
|---|---|---|
| CCC(CN)(NO)C(=O)O.Cl | 31 ± 1 | -2 ± 1 |
| CCC(CN)(NO)C(=O)Cl.O | 50 ± 1 | 8 ± 1 |
| C=N.CCC(=N)C(O)(O)Cl.O | 50 ± 1 | -5 ± 1 |
| CCC(CN)NO.O=C(O)Cl | 89 ± 1 | 6 ± 1 |

C/C(=N/[OH2+])OC(F)(F)F

| product | barrier (kcal/mol) | reaction energy (kcal/mol) |
|---|---|---|
| C/C(=N/O)[OH+]C(F)(F)F | 13 ± 1 | 11 ± 1 |